Isomers, calculated energies in eV (gas phase, electronic energies; best shapes found; from a machine-learned potential, ±0.03 eV)

CC1=C(C=S)C/C1=C(/F)S  0.00
CC1=C(C(F)S)CC1=C=S  0.32
CC1=C(C(F)S)C=C1C=S  1.34